Calculated start, saddle point and product (electronic energies, gas phase; ±0.6 kcal/mol)

C/C=C(\CO)N(C)OC → C=O.CC/C(CO)=N\C (loss of formaldehyde)

22
reactant, positions in Å
C 1.778 2.094 0.281
C 0.469 1.376 0.156
C 0.245 0.230 -0.506
C 1.303 -0.557 -1.236
O 1.724 -1.730 -0.554
N -1.059 -0.288 -0.702
C -2.176 0.404 -0.100
O -1.099 -1.684 -0.371
C -0.994 -1.917 1.036
H 1.963 2.351 1.325
H 2.619 1.503 -0.066
H 1.763 3.031 -0.279
H -0.373 1.868 0.627
H 0.913 -0.809 -2.224
H 2.195 0.046 -1.368
H 0.969 -2.323 -0.571
H -3.070 -0.178 -0.311
H -2.267 1.376 -0.579
H -2.087 0.553 0.981
H -1.906 -1.624 1.557
H -0.857 -2.990 1.138
H -0.134 -1.396 1.456

22
transition state, 25.6 kcal/mol above the reactant
C 1.763 1.318 0.778
C 0.368 1.011 0.335
C 0.069 0.304 -0.826
C 1.155 -0.376 -1.623
O 1.572 -1.568 -0.976
N -1.158 -0.102 -1.133
C -2.298 0.477 -0.448
O -1.071 -1.798 0.032
C -0.676 -1.455 1.254
H 1.796 1.486 1.853
H 2.445 0.509 0.528
H 2.118 2.232 0.296
H -0.428 1.568 0.812
H 0.759 -0.583 -2.618
H 2.037 0.254 -1.720
H 0.754 -2.047 -0.780
H -3.166 -0.136 -0.666
H -2.463 1.477 -0.855
H -2.188 0.559 0.634
H -1.480 -1.336 1.988
H 0.158 -2.059 1.631
H -0.143 -0.397 1.196

22
product, -30.3 kcal/mol relative to the reactant
C 1.724 1.392 0.597
C 0.240 1.061 0.482
C -0.158 0.426 -0.833
C 0.856 -0.458 -1.517
O 1.306 -1.493 -0.656
N -1.297 0.536 -1.397
C -2.319 1.350 -0.755
O -0.637 -3.237 0.497
C -0.310 -3.024 1.640
H 1.929 1.866 1.555
H 2.334 0.496 0.522
H 2.032 2.083 -0.187
H -0.353 1.962 0.635
H 0.401 -0.853 -2.425
H 1.740 0.118 -1.791
H 0.577 -2.114 -0.536
H -3.247 1.246 -1.309
H -2.042 2.407 -0.754
H -2.499 1.047 0.279
H -0.813 -3.526 2.476
H 0.500 -2.320 1.879
H -0.042 0.373 1.285

Changing bonds at start, saddle and product (Å; atoms numbered as listed): N6-O8 1.44, 2.06, 4.27; C9-H22 1.09, 1.19, 3.43; C2-H22 3.12, 1.73, 1.09